[R]CC(=O)OC(C)=O with hydrogen bromide (addition): calculated barriers against R (gas phase, electronic energies; relative to separate molecules; lowest routes found; from a machine-learned potential, ±0.03 eV)

R = isopropyl: Br.CC(=O)OC(=O)CC(C)C → CC(C)CC(=O)OC(C)(O)Br

| R | barrier relative to R = H (eV) | reaction energy (eV) |
|---|---|---|
| isopropyl | -0.29 | -0.13 |
| chloromethyl | -0.21 | -0.31 |
| ethynyl | -0.13 | -0.26 |
| dimethylphosphino | -0.01 | -0.30 |
| H | 0.00 | -0.32 |
| oxiranyl | 0.06 | -0.31 |
| trifluoromethoxy | 0.18 | -0.25 |
(R = H: 0.99 eV)